Lowest calculated barriers found (electronic energies, gas phase; reactants and products apart; closed-shell steps only; from a machine-learned potential)

# C/C(S)=C1\OCN1N
* C=[N+](N)/C([O-])=C(/C)S, energy change 0.16 ± 0.02 eV   barrier 1.32 ± 0.02 eV  (ring opening)
* C=O.CC(S)=C=NN, energy change 0.78 ± 0.02 eV   barrier 2.11 ± 0.02 eV  (retro-[2+2] cycloaddition)
* CC(S)C1=[N+]([NH-])CO1, energy change 0.97 ± 0.02 eV   barrier 2.34 ± 0.02 eV  ([1,4] hydrogen shift)

---

# CC(=O)Cl.FC1=CCO[C]1
* O=C(Cl)CC1OCC=C1F, energy change -2.43 ± 0.03 eV   barrier 0.55 ± 0.03 eV  (addition)
* CC(=O)OC/C=C(/F)[C]Cl, energy change 0.00 ± 0.09 eV   barrier 1.34 ± 0.03 eV

---

# P[C@@H]1N[C@]12N=CCO2
* P=CNC1=NCCO1, energy change -1.16 ± 0.03 eV   barrier 2.08 ± 0.03 eV
* NC1(C=P)N=CCO1, energy change -0.66 ± 0.02 eV   barrier 2.12 ± 0.03 eV
* NC(P)c1ncco1, energy change -1.28 ± 0.03 eV   barrier 2.29 ± 0.03 eV
* OC/C=N\C1=NC1P, energy change 0.97 ± 0.02 eV   barrier 2.64 ± 0.02 eV
* O=CC/N=C1/NC1P, energy change 0.67 ± 0.02 eV   barrier 2.94 ± 0.02 eV

---

# CC1(C(=O)Cl)CCC1
* CC1(Cl)CCCC1=O, energy change -0.65 ± 0.02 eV   barrier 2.92 ± 0.02 eV
* CC(=C=O)CCCCl, energy change 0.43 ± 0.02 eV   barrier 3.41 ± 0.02 eV
* CCl.O=C=C1CCC1, energy change 1.84 ± 0.02 eV   barrier 4.32 ± 0.03 eV  (loss of chloromethane)

---

# COB(C[SiH3])CN(C)O
* C=NC.COB(O)C[SiH3], energy change -2.22 ± 0.03 eV   barrier 0.91 ± 0.03 eV

---

# C/C(O)=C1\C(N)OCC1(C)C
* C/C(O)=C(\C=N)C(C)(C)CO, energy change 0.59 ± 0.03 eV   barrier 2.54 ± 0.03 eV
* C.CC1(C)COC(N)C1=C=O, energy change 0.69 ± 0.03 eV   barrier 3.82 ± 0.03 eV  (loss of methane)

---

# CC([SiH3])CCO
* CCCCO[SiH3], energy change -1.08 ± 0.02 eV   barrier 2.60 ± 0.02 eV
* C=CC(C)[SiH3].O, energy change 0.44 ± 0.02 eV   barrier 3.07 ± 0.02 eV  (loss of water)
* CCC(C)[SiH2]O, energy change -1.85 ± 0.02 eV   barrier 3.12 ± 0.02 eV
* C[C@@H]1C[C@H](O)[SiH2]1.[H][H], energy change 1.41 ± 0.02 eV   barrier 3.69 ± 0.02 eV  (loss of hydrogen)
* C=O.CC(C)[SiH3], energy change 0.78 ± 0.02 eV   barrier 3.97 ± 0.02 eV  (loss of formaldehyde)

---

# C=C(C)C1(NO)CC1
* C=C(C)/C(CC)=[NH+]\[O-], energy change -0.58 ± 0.03 eV   barrier 2.22 ± 0.02 eV
* C=C(C)/C(CC)=N\O, energy change -0.93 ± 0.02 eV   barrier 2.33 ± 0.09 eV

---

# CCC(C)(CCO)OCCl
* C=C(CC)CCO.OCCl, energy change 0.75 ± 0.03 eV   barrier 2.64 ± 0.03 eV
* C/C=C(/C)CCO.OCCl, energy change 0.64 ± 0.03 eV   barrier 2.69 ± 0.03 eV
* C/C=C(\C)CCO.OCCl, energy change 0.65 ± 0.03 eV   barrier 2.73 ± 0.03 eV
* C=CC(C)(CC)OCCl.O, energy change 0.51 ± 0.03 eV   barrier 3.00 ± 0.03 eV  (loss of water)
* C=O.CCC(C)(C)OCCl, energy change 0.78 ± 0.03 eV   barrier 4.15 ± 0.03 eV  (loss of formaldehyde)

---

# C/C=C\OPC(=S)Cl
* CC(C=O)SC(=P)Cl, energy change 0.27 ± 0.02 eV   barrier 1.06 ± 0.02 eV  ([3,3] sigmatropic shift)
* C/C=C\O/P=C(/S)Cl, energy change 0.19 ± 0.02 eV   barrier 1.66 ± 0.03 eV  ([1,3] hydrogen shift)
* C=C[C@@H]1OP[C@@H](Cl)S1, energy change -0.45 ± 0.02 eV   barrier 1.74 ± 0.03 eV
* C[C@@H]1[C@@H]2OP[C@@]1(Cl)S2, energy change -0.21 ± 0.02 eV   barrier 1.77 ± 0.02 eV
* C/C=C\OP=C=S.Cl, energy change 0.92 ± 0.02 eV   barrier 1.79 ± 0.03 eV  (loss of hydrogen chloride)
* CC1COP=C(Cl)S1, energy change -0.80 ± 0.02 eV   barrier 2.07 ± 0.02 eV

---

# C1=NN2CC2C1.CCSN[SiH3]
* CCSN[SiH2]N1CC1CC=N, energy change -1.97 ± 0.03 eV   barrier 2.48 ± 0.03 eV

---

# COC1=NCC(O)=C1C
* COC1=C(C)C(O)C=N1, energy change 0.84 ± 0.03 eV   barrier 1.85 ± 0.03 eV  ([1,5] hydrogen shift)
* COc1[nH]cc(O)c1C, energy change 0.37 ± 0.03 eV   barrier 2.06 ± 0.03 eV  ([1,5] hydrogen shift)
* COC1=NCC(=O)C1C, energy change -0.22 ± 0.03 eV   barrier 3.03 ± 0.03 eV
* C/N=C(/OC)C(C)=C=O, energy change 0.83 ± 0.03 eV   barrier 3.64 ± 0.03 eV
* COC1=C(C)C(=O)CN1, energy change -0.06 ± 0.03 eV   barrier 4.36 ± 0.03 eV  ([1,5] hydrogen shift)